[R]C1=CCC1 with phosphaethene (addition): calculated barriers for 5 substituents R (electronic energies, gas phase; relative to separate molecules; lowest routes found; ±3 kJ/mol)

R = cyclobutyl: C1=C(C2CCC2)CC1.C=P → C=P[C@H]1CC[C@@H]1C1CCC1

barrier, reaction energy (kJ/mol)
R = 2-thienyl, 93, -111
R = cyclobutyl, 107, -124
R = allyl, 114, -126
R = H, 117, -132
R = fluoro, 133, -131